Lowest calculated barriers found (gas phase, no zero-point energy; relative to separate molecules; products apart, ions in contact; closed-shell steps only; from a machine-learned potential)

NC/C=C(\[SiH3])OC[SiH2]N

| product | barrier (kJ/mol) | reaction energy (kJ/mol) | kind |
|---|---|---|---|
| NCCC1([SiH3])N[SiH2]CO1 | 246 ± 3 | -23 ± 3 |  |
| NC[C@H]1N[SiH2]CO[C@@H]1[SiH3] | 268 ± 3 | -28 ± 3 |  |

C=C1[C@@H]2CC[C@@]1(O)CC2

| product | barrier (kJ/mol) | reaction energy (kJ/mol) | kind |
|---|---|---|---|
| C=C1C(=O)CCC1CC | 337 ± 2 | -27 ± 2 |  |
| C=CC1CCC(=O)CC1 | 344 ± 2 | -25 ± 2 |  |
| C#CC1(O)CCCCC1 | 482 ± 2 | 79 ± 2 |  |

CNC(O)CF.O=C=C1CCO1

| product | barrier (kJ/mol) | reaction energy (kJ/mol) | kind |
|---|---|---|---|
| CN[C@H](CF)OC(=O)[C@H]1CCO1 | 149 ± 4 | -199 ± 4 | addition |

NN1C(Cl)=C(O)C1(N)O

| product | barrier (kJ/mol) | reaction energy (kJ/mol) | kind |
|---|---|---|---|
| N/N=C(Cl)/C(O)=C(/N)O | 45 ± 3 | -113 ± 3 | ring opening |
| NC(=O)N(N)/C(Cl)=C/O | 176 ± 3 | -151 ± 3 |  |

O=C(Cl)CNS.OC1CS[SiH2]1

| product | barrier (kJ/mol) | reaction energy (kJ/mol) | kind |
|---|---|---|---|
| Cl.O=C(CNS)OC1CS[SiH2]1 | 75 ± 3 | -61 ± 3 |  |
| O[C@H]1CS[Si@@H]1O[C@H](Cl)CNS | 120 ± 3 | -178 ± 3 | addition |
| O[C@](Cl)(CNS)O[C@@H]1CS[SiH2]1 | 152 ± 3 | -46 ± 3 | addition |

CCC[SiH2][C@]1(C)C[C@@H](C)O1

| product | barrier (kJ/mol) | reaction energy (kJ/mol) | kind |
|---|---|---|---|
| CCC[Si@H]1O[C@H](C)C[C@@H]1C | 189 ± 3 | -231 ± 3 |  |
| CCC[C@]1(C)C[C@@H](C)O[SiH2]1 | 204 ± 3 | -188 ± 3 |  |
| C=C(CC(C)O)[SiH2]CCC | 236 ± 3 | -37 ± 3 |  |
| C=C(C)[SiH2]CCC.CC=O | 237 ± 3 | 23 ± 3 | retro-[2+2] cycloaddition |
| C=CC.CCC[SiH2]C(C)=O | 259 ± 9 | 39 ± 3 | retro-[2+2] cycloaddition |
| CCC[SiH2][C@]1(C)[CH-][C@@H](C)[OH+]1 | 373 ± 3 | 354 ± 3 | hydrogen shift |

CCC(C)(O)OCCSC

| product | barrier (kJ/mol) | reaction energy (kJ/mol) | kind |
|---|---|---|---|
| CCC(C)=O.CSCCO | 185 ± 3 | 34 ± 3 |  |
| C=C(CC)OCCSC.O | 262 ± 3 | 77 ± 3 | loss of water |
| C/C=C(/C)OCCSC.O | 275 ± 3 | 83 ± 3 | loss of water |
| C/C=C(/C)O.CSCCO | 284 ± 3 | 79 ± 3 |  |
| CC.CSCCOC(C)=O | 336 ± 3 | -13 ± 3 | loss of ethane |

NC([O-])/C=C/c1ccc(Cl)cc1

| product | barrier (kJ/mol) | reaction energy (kJ/mol) | kind |
|---|---|---|---|
| NC=O.[CH-]=Cc1ccc(Cl)cc1 | 108 ± 4 | 35 ± 4 | dissociation |
| N.O=C/C=[C-]/c1ccc(Cl)cc1 | 161 ± 4 | 35 ± 4 | loss of ammonia |